Lowest calculated barriers found (electronic energies, gas phase; relative to separate molecules; products apart, ions in contact; closed-shell steps only; from a machine-learned potential)

Reactions of C[BH2-]O[P+](OC)(OC)OCF
- BOP(C)(OC)(OC)OCF: reaction energy 9 ± 1 kcal/mol; barrier 39 ± 1 kcal/mol  ([1,3] shift of a group)
- C=O.C[BH2-]O[P+](F)(OC)OC: reaction energy 11 ± 1 kcal/mol; barrier 63 ± 1 kcal/mol  (loss of formaldehyde)
- C[BH2-]O[PH+](OC)OC.O=CF: reaction energy 27 ± 1 kcal/mol; barrier 97 ± 1 kcal/mol
- C=O.C[BH2-]O[PH+](OC)OCF: reaction energy 44 ± 1 kcal/mol; barrier 104 ± 1 kcal/mol  (loss of formaldehyde)

Reactions of FB(F)F.FC(F)C1=CCC1
- FB(F)[C@H]1CC[C@]1(F)C(F)F: reaction energy 11 ± 1 kcal/mol; barrier 35 ± 1 kcal/mol

Reactions of C=C=C1CC=NCO1
- C=NC1CC(=O)C1=C: reaction energy -11 ± 1 kcal/mol; barrier 42 ± 1 kcal/mol  ([3,3] sigmatropic shift)
- C=C1CN=CCC1=O: reaction energy -37 ± 1 kcal/mol; barrier 58 ± 1 kcal/mol  ([1,3] shift of a group)
- C=CC1=CC=NCO1: reaction energy -27 ± 1 kcal/mol; barrier 60 ± 1 kcal/mol  ([1,3] hydrogen shift)
- C=C[C@]12C[C@H]1N=CO2: reaction energy -17 ± 1 kcal/mol; barrier 61 ± 1 kcal/mol
- CC#CC/C=N\C=O: reaction energy -9 ± 1 kcal/mol; barrier 63 ± 1 kcal/mol
- C=C=C=C/C=N\CO: reaction energy 15 ± 1 kcal/mol; barrier 70 ± 1 kcal/mol
- C=C[C@]12CC=N[C@H]1O2: reaction energy -13 ± 1 kcal/mol; barrier 75 ± 1 kcal/mol

Reactions of C=CO.CSC1=CCC1
- CS[C@H]1CC[C@@H]1CC=O: reaction energy -33 ± 1 kcal/mol; barrier 27 ± 1 kcal/mol  (addition)
- CSC1(CC=O)CCC1: reaction energy -32 ± 1 kcal/mol; barrier 29 ± 1 kcal/mol  (addition)
- CSC1=CC[C@H]1[C@H](C)O: reaction energy -26 ± 1 kcal/mol; barrier 37 ± 1 kcal/mol  (addition)

Reactions of C=C([SiH3])NO.CCSSCN
- CCSSCNCC([SiH3])NO: reaction energy -12 ± 1 kcal/mol; barrier 50 ± 1 kcal/mol  (addition)

Reactions of CN(C)C1=CCC1.F
- CN(C)C1(F)CCC1: reaction energy -19 ± 1 kcal/mol; barrier 17 ± 1 kcal/mol  (addition)
- CN(C)[C@H]1CC[C@@H]1F: reaction energy -14 ± 1 kcal/mol; barrier 53 ± 1 kcal/mol  (addition)

Reactions of NCc1ncccc1N
- C=C1N=CC=CC1=N.N: reaction energy 40 ± 1 kcal/mol; barrier 49 ± 1 kcal/mol  (loss of ammonia)
- NC1=CCC=NC12CN2: reaction energy 39 ± 1 kcal/mol; barrier 91 ± 1 kcal/mol
- NCC1=NC=C[C@H]2N[C@@H]12: reaction energy 48 ± 1 kcal/mol; barrier 92 ± 2 kcal/mol
- N=C1CC=CN=C1CN: reaction energy 31 ± 1 kcal/mol; barrier 92 ± 1 kcal/mol
- N=C1C=CCN=C1CN: reaction energy 27 ± 1 kcal/mol; barrier 102 ± 1 kcal/mol  ([1,5] hydrogen shift)
- N=C1C=CC=NC1CN: reaction energy 31 ± 1 kcal/mol; barrier 105 ± 1 kcal/mol
- C[NH2+][c-]1ncccc1=N: reaction energy 35 ± 1 kcal/mol; barrier 108 ± 1 kcal/mol

Reactions of C1=NC2=C3CC132.SC=C1CCC1
- S/C=C1\CC[C@H]1[C@H]1N=CC2=C1C2: reaction energy -74 ± 1 kcal/mol; barrier 6 ± 1 kcal/mol
- C1=[N+]=CC2CC=12.[S-]C=C1CCC1: reaction energy -13 ± 2 kcal/mol; barrier 9 ± 1 kcal/mol

Reactions of OB(O)C1=CCC1.c1ccoc1
- OB(O)[C@]12CC[C@H]1[C@@H]1C=C[C@H]2O1: reaction energy -17 ± 1 kcal/mol; barrier 18 ± 1 kcal/mol  ([4+2] cycloaddition)
- OB(O)C1=CC[C@H]1[C@@H]1C=COC1: reaction energy -10 ± 1 kcal/mol; barrier 41 ± 1 kcal/mol  (addition)
- OB(O)[C@]1([C@H]2C=COC2)C=CC1: reaction energy -4 ± 1 kcal/mol; barrier 41 ± 1 kcal/mol  (addition)
- OB(OC1C=CCO1)C1=CCC1: reaction energy 0 ± 1 kcal/mol; barrier 57 ± 1 kcal/mol  (addition)

Reactions of C1=CCC=C1.FCC1=CCC1
- FC[C@]12CC[C@H]1[C@H]1C=C[C@@H]2C1: reaction energy -32 ± 1 kcal/mol; barrier 16 ± 1 kcal/mol  ([4+2] cycloaddition)
- FC[C@H]1CC[C@@H]1C1C=CC=C1: reaction energy -29 ± 1 kcal/mol; barrier 28 ± 1 kcal/mol  (addition)
- F/C=C1\CC[C@H]1[C@H]1C=CCC1: reaction energy -22 ± 1 kcal/mol; barrier 48 ± 2 kcal/mol  (addition)

Reactions of C=CC(C)(OC)C1(CCl)CC1
- C/C=C(\C)C1(CCl)CC1.C=O: reaction energy 6 ± 1 kcal/mol; barrier 46 ± 1 kcal/mol  (loss of formaldehyde)
- C=C[C@H](CCl)[C@@](C)(C=C)OC: reaction energy -4 ± 1 kcal/mol; barrier 70 ± 2 kcal/mol
- C=CC(C)(OC)/C(=C\Cl)CC: reaction energy -4 ± 1 kcal/mol; barrier 81 ± 2 kcal/mol
- C[C@H]1CO[C@]1(C)C1(CCl)CC1: reaction energy -9 ± 1 kcal/mol; barrier 94 ± 1 kcal/mol
- C=C.C=C(OC)C1(CCl)CC1: reaction energy 19 ± 1 kcal/mol; barrier 103 ± 1 kcal/mol  (loss of ethylene)

Reactions of CC(C)(C)c1cccnc1
- [C-]#[N+]/C=C\C=C\C(C)(C)C: reaction energy 46 ± 1 kcal/mol; barrier 100 ± 1 kcal/mol
- CC(C)(C)C1C=C=CN=C1: reaction energy 76 ± 1 kcal/mol; barrier 112 ± 1 kcal/mol